Loss of methane, calculated (electronic energies, gas phase; products apart; closed-shell steps only; machine-learned potential)

(barrier, reaction energy; kcal/mol)
- C=C(C)/C(F)=C(\C)CC → C.C=C=C(F)C(=C)CC: 98 ± 1, 36 ± 1
- CO[C@H](C)[C@@](Cl)(C=O)CP → C.C[C@H]1OPC[C@]1(Cl)C=O: 96 ± 1, -19 ± 1
- C[C@H]1OC(=S)[C@](O)(F)[C@]1(C)O → C.C[C@H]1OC(=S)[C@](O)(F)C1=O: 94 ± 1, 22 ± 1
- C=C(S)O/C(=C/C)OC → C.C=CC(=O)OC(=C)S: 58 ± 2, -14 ± 1
- C/C(=C1\CN1)C(C)Cl → C.C/C(=C\Cl)C1=NC1: 76 ± 1, 14 ± 1
- C=C(CN(C)[SiH2]Cl)OC → C.C=C1CN(C)[SiH](Cl)O1: 68 ± 1, -37 ± 1